Hydrogen shift: 12 computed examples (gas phase, electronic energies; closed-shell steps only; machine-learned potential)

barrier, reaction energy in kcal/mol
NC1=C(F)CCC(=S)N1>>NC1=[NH+]C([S-])CC=C1F  65.5 ± 0.7  26.5 ± 0.7
CC1(C)C[C@H]2CC(=O)[C@@H](C1)O2>>CC1(C)C[C@H]2[OH+][C@H](C=C2[O-])C1  71.3 ± 0.4  65.5 ± 0.4
BC1CNSC1=O>>BC1=C([O-])S[NH2+]C1  45.9 ± 0.5  16.6 ± 0.5
CC1=CC=C(C)SC1>>CC1=CCC(C)=[S+][CH-]1  53.1 ± 0.6  30.1 ± 0.6
S=C1CNCN1>>[S-]C1=NC[NH2+]C1  67.0 ± 0.4  32.6 ± 0.4
C[C@H]1[C@@H](N)[C@@H](C)NC[C@@H]1S>>C[C@H]1[NH2+]C[C-](S)[C@@H](C)[C@H]1N  69.7 ± 0.7  58.7 ± 0.7
C=C1CCCC(C)(C)S1>>C=C1[CH-]CCC(C)(C)[SH+]1  82.0 ± 0.6  75.3 ± 0.6
CC1=COC(O)S1>>CC1=[S+][C-](O)OC1  72.5 ± 0.5  49.5 ± 2.1
NC1=C(F)CCC(=S)N1>>NC1=[NH+]C([S-])=CCC1F  53.9 ± 0.6  17.6 ± 0.6
NBOC[BH2-][OH+]C1CNP1>>NBOC[BH2-][OH+][C-]1C[NH2+]P1  76.6 ± 0.7  53.0 ± 0.7
C=C1NC12BCCON2>>C=C1[N-]C12BCCO[NH2+]2  42.8 ± 0.7  28.2 ± 0.7
C=C(F)C1=C(N)CCNC1>>C=C(F)[C-]1C[NH2+]CC=C1N  61.8 ± 0.7  46.0 ± 0.7